Computed reactions and their energies (electronic energies, gas phase; products apart; closed-shell steps only)

COc1cc[c:1]([SH:3])[o:2]1>>COC(/C=C\[CH:1]=[S:3])=[O:2]
broken C1–O2, S3–H4; formed C1–H4
ΔE = -0.27 ± 0.03 eV

CO[c:3]1[cH:1]cc(S)[o:2]1>>CO[CH:3]=[C:1]=CC(S)=[O:2]
broken C1–H4, O2–C3; formed C3–H4
ΔE = 0.96 ± 0.02 eV

Sc1cc[c:2]([O:3][CH3:4])[o:1]1>>S/C(=C/C=[C:2]=[O:3])[O:1][CH3:4]
broken O1–C2, O3–C4; formed O1–C4
ΔE = 0.68 ± 0.02 eV

S[c:1]1cc[c:2](O[CH3:3])o1>>S[C@@H:1]1C=C[C@@:2]2(O1)O[CH2:3]2
broken C3–H4; formed C1–H4, C2–C3
ΔE = 0.75 ± 0.02 eV

CS(=O)(=O)[c:1]1ccc(C=[CH2:2])o1>>CS(=O)(=O)[C:1]12C=CC(=C[CH2:2]1)O2
formed C1–C2
ΔE = 3.06 ± 0.03 eV

C=Cc1[cH:1]c[c:2](S(C)(=O)=[O:4])[o:3]1>>C=CC([CH:1]1C=[C:2]=S(C)(=O)[O:4]1)=[O:3]
broken C2–O3; formed C1–O4
ΔE = 2.62 ± 0.03 eV

O=C(OO)c1ccc(C([NH2:1])=[O:2])o1>>O=C(OO)c1ccc(C(=[NH:1])[OH:2])o1
broken N1–H3; formed O2–H3
ΔE = 0.52 ± 0.04 eV

O=C(OO)c1cc[c:1]([C:2](=O)[NH2:3])o1>>O=C(OO)c1cc[cH:1]o1.O=[C:2]=[NH:3]
broken C1–C2, N3–H4; formed C1–H4
ΔE = 0.83 ± 0.04 eV

[N-]=[N+:4]=[N:3][c:1]1ccc[o:2]1>>C(/C=C\[C:1]#[N:3])=[O:2].N#[N:4]
broken C1–O2, N3–N4
ΔE = -2.20 ± 0.03 eV

c1c[cH:1]c(N=[N+]=[N-:2])o1>>C1=C[CH:1]2C(=NN=[N:2]2)O1
formed C1–N2
ΔE = 0.96 ± 0.02 eV

CC(C)(C)c1c[cH:1]c([O:2][O:3]C)o1>>CC(C)(C)C1=C[CH:1]([O:3]C)C(=[O:2])O1
broken O2–O3; formed C1–O3
ΔE = -2.80 ± 0.02 eV

O=[C:2]([c:1]1ccc(OC(F)(F)F)o1)[OH:3]>>FC(F)(F)Oc1cc[cH:1]o1.O=[C:2]=[O:3]
broken C1–C2, O3–H4; formed C1–H4
ΔE = -0.16 ± 0.04 eV

c1cc(-c2c[cH:1]c([CH2:2][O:3][CH3:4])o2)ccn1>>C1=C(c2ccncc2)OC(=[CH2:2])[CH2:1]1.[O:3]=[CH2:4]
broken C2–O3, C4–H5; formed C1–H5
ΔE = 1.08 ± 0.04 eV

NCc1c[cH:1]c([CH2:2][O:3][CH3:4])o1>>NCC1=C[CH2:1]C(=[CH2:2])O1.[O:3]=[CH2:4]
broken C2–O3, C4–H5; formed C1–H5
ΔE = 1.00 ± 0.03 eV

CO[CH2:2]c1cc[c:1](CN)o1>>CO/[CH:2]=C1\C=C[CH:1](CN)O1
broken C2–H3; formed C1–H3
ΔE = 0.65 ± 0.03 eV

COCc1c[cH:1][c:2](C[NH2:3])o1>>COCC1=C[CH2:1][C:2]2(C[NH:3]2)O1
broken N3–H4; formed C1–H4, C2–N3
ΔE = 1.17 ± 0.03 eV

NCc1ccc([CH2:1][O:2][CH3:3])o1>>NCc1ccc([CH:1]=[O:2])o1.[CH4:3]
broken C1–H4, O2–C3; formed C3–H4
ΔE = -0.18 ± 0.03 eV

COCc1c[cH:1]c([CH2:2]N)o1>>COCC1=C[CH2:1]/C(=[CH:2]/N)O1
broken C2–H3; formed C1–H3
ΔE = 0.57 ± 0.03 eV

COCc1cc[c:1]([CH2:2][NH2:3])o1>>COCc1cc[cH:1]o1.[CH2:2]=[NH:3]
broken C1–C2, N3–H4; formed C1–H4
ΔE = 1.09 ± 0.03 eV